Computed reactions and their energies (gas phase, electronic energies; relative to separate molecules; products apart, ions in contact; closed-shell steps only)

Reactant: BrC1=CC1.NN
Product: N[NH2+]C1(Br)[CH-]C1
Reaction energy: 12 ± 1 kcal/mol

Reactant: BrC1=CC1.NN
Product: N[NH2+]C1C[C-]1Br
Reaction energy: 15 ± 1 kcal/mol

Reactant: BrC1=CC1.NN
Product: [CH2-]/C(Br)=C\[NH2+]N
Reaction energy: -6 ± 1 kcal/mol


Reactant: NN.SC1=CC1
Product: N[NH2+]C1(S)[CH-]C1
Reaction energy: 18 ± 1 kcal/mol

Reactant: NN.SC1=CC1
Product: [NH-]N.[SH+]=C1CC1
Reaction energy: 28 ± 2 kcal/mol


Reactant: FCC1=CC1.NN
Product: N[NH2+]C1(CF)[CH-]C1
Reaction energy: 17 ± 1 kcal/mol

Reactant: FCC1=CC1.NN
Product: F.NNCC1=CC1
Reaction energy: -9 ± 1 kcal/mol


Reactant: C#CC1=CC1.NN
Product: [CH-]=C=C1CC1[NH2+]N
Reaction energy: 16 ± 1 kcal/mol


Reactant: COC(=O)C1=CC1.NN
Product: COC(=O)C1([NH2+]N)[CH-]C1
Reaction energy: 14 ± 1 kcal/mol

Reactant: COC(=O)C1=CC1.NN
Product: CO.NNC(=O)C1=CC1
Reaction energy: -4 ± 1 kcal/mol


Reactant: C1=C(C2CCC2)C1.NN
Product: NN[C@@H]1C[C@H]1C1CCC1
Reaction energy: -45 ± 1 kcal/mol


Reactant: C1=CC1.[N-]=[N+]=N
Product: C1[C@@H]2N=NN[C@H]12
Reaction energy: -50 ± 1 kcal/mol

Reactant: C1=CC1.[N-]=[N+]=N
Product: [N-]=[N+]=NC1CC1
Reaction energy: -45 ± 1 kcal/mol

Reactant: C1=CC1.[N-]=[N+]=N
Product: C1[C@@H]2N[C@H]12.N#N
Reaction energy: -63 ± 1 kcal/mol

Reactant: C1=CC1.[N-]=[N+]=N
Product: N#[N+][C@@H]1C[C@@H]1[NH-]
Reaction energy: -7 ± 1 kcal/mol


Reactant: CC(=O)OC1=CC1.[N-]=[N+]=N
Product: CC(=O)OC1(N=[N+]=[N-])CC1
Reaction energy: -49 ± 1 kcal/mol

Reactant: CC(=O)OC1=CC1.[N-]=[N+]=N
Product: CC(=O)O[C@@H]1C[C@H]1N=[N+]=[N-]
Reaction energy: -45 ± 1 kcal/mol

Reactant: CC(=O)OC1=CC1.[N-]=[N+]=N
Product: CC(=O)O[C@@]12C[C@@H]1N2.N#N
Reaction energy: -62 ± 1 kcal/mol

Reactant: CC(=O)OC1=CC1.[N-]=[N+]=N
Product: CC(=O)O/C(C)=C/N=[N+]=[N-]
Reaction energy: -58 ± 1 kcal/mol